Isomers, calculated energies in kcal/mol (gas phase, no zero-point energy; best shapes found; ±0.6 kcal/mol)

CC(=O)CCC(N)C#N < CC1=CCC(N)C(=N)O1 < C=C(O)CCC(N)C#N < CC1(O)CCC(N)=C=N1
0.0, 4.2, 11.6, 45.4

---

N#CCCC(N)(C#N)CO < N#CCCC1(N)COC1=N < N#CC(N)(CO)CC=C=N
0.0, 10.6, 23.9

---

C/N=N\CC(C)=O < C/N=N\C=C(/C)O < [CH2-]/[N+](=N\C)C(C)=O < C=NN1CC1(C)O < C=C([O-])C/[NH+]=N\C
0.0, 3.6, 7.3, 12.1, 41.8

---

COC1=NCC(O)OC1 < CO[C@@H]1[C@H](OC=O)N1C < CO[C@@H]1[C@@H]2O[C@H](O)CN12 < CO[C@@H]1[C@H](O)N1CC=O < CO[C][C@H]1NC[C@@H](O)O1
0.0, 27.3, 29.5, 34.5, 62.7

---

CN[C@@]1(F)C=CC[C@@H]1N < CNC1=C(F)CCC1N < CN[C@@]12N[C@@H]1CC[C@H]2F < CC/C(F)=C(\C=N)NC < CN/C=C(\F)CCC=N < CNC1=C(F)[CH-]CC1[NH3+]
0.0, 3.9, 11.9, 12.1, 17.3, 62.2

---

CC(=O)NC(C)(N)C#N < C/C(O)=N\C(C)(N)C#N < C=C(O)NC(C)(N)C#N < C/C([O-])=N/C(C)([NH3+])C#N
0.0, 12.5, 24.0, 38.2

---

CC(=N)CCCC=N < CC(C)=NNC1CC1 < C=C(C)NNC1CC1
0.0, 31.0, 41.3

---

CNC(C)(Br)C(=O)CSC < CN[C@@]1(Br)OC[C@@]1(C)SC < CNC(C)(Br)C(=S)COC < CN[C@@](C)(Br)[C@@]1(SC)CO1
0.0, 19.0, 22.7, 24.6

---

CC(=O)C(N)(C#N)CC=O < C[C@@]1(O)OC=C[C@@]1(N)C#N < C=C1O[C@@H](O)C[C@@]1(N)C#N < C=C(O)C(N)(C#N)CC=O < C[C@@]1(O)N[C@@]1(C#N)CC=O
0.0, 0.4, 4.1, 11.9, 20.6

---

C[C@@H]1COC[C@@]1(N)C#N < C[C@@H]1COC[C@]1(N)C#N < C=C(C)C(N)(C#N)CO < CC1(C)OCC1(N)C#N < C=C(C)C1(N)COC1=N < CC1=CC(=N)C1(N)CO
0.0, 0.4, 8.2, 12.3, 20.0, 21.2